Computed reactions, easiest found (gas phase, no zero-point energy; relative to separate molecules; ±4 kJ/mol)

reactant: NC1=C(N=O)C1.NCC(N)(O)F
product: NC[C@@](O)(F)N[C@]1(N)C/C1=N/O
barrier: 50 kJ/mol
reaction energy: -156 kJ/mol